Retro-[2+2] cycloaddition, calculated (electronic energies, gas phase; products apart; closed-shell steps only; from a machine-learned potential)

(barrier, reaction energy; kcal/mol)
CC(C)C1(Cl)COC1>>C=C(Cl)C(C)C.C=O  65 ± 2  10 ± 1
O=CC(=O)C1(S)OCS1>>C=O.O=CC(=O)C(=S)S  27 ± 1  5 ± 1
C#CC1(C=C)OCN1C>>C#CC(=O)C=C.C=NC  39 ± 1  -5 ± 1
CC1CO/C1=C(Cl)/N=C\Cl>>C=CC.O=C=C(Cl)/N=C\Cl  53 ± 1  19 ± 1
C=C[C@H]1CO[C@H]1C>>C=C/C=C\C.C=O  62 ± 1  8 ± 1
N[C@H](O)[C@H]1CO[C@@]1(F)Cl>>C=O.NC(O)/C=C(/F)Cl  76 ± 1  26 ± 1